Reactions found by calculation (gas phase, electronic energies; products apart; closed-shell steps only; from a machine-learned potential, ±3 kJ/mol)

CC/[C:1](F)=C(/CF)[NH:2]C>>CC[CH:1](F)/C(CF)=[N:2]/C
broken N2–H3; formed C1–H3
ΔE -17 kJ/mol, activation energy 257 kJ/mol

C[NH:3]/C(CF)=C(/F)[CH2:2][CH3:1]>>C/[N:3]=C(\CF)C(F)=[CH2:2].[CH4:1]
broken C1–C2, N3–H4; formed C1–H4
ΔE 74 kJ/mol, activation energy 294 kJ/mol